Calculated reactions, lowest barriers found (gas phase, no zero-point energy; ±0.7 kcal/mol)

reactant: C/C(N)=C1/C(=O)OCC1C
product: CC(=N)C1=C(O)OCC1C
reaction energy: 15.9 kcal/mol
barrier: 16.5 kcal/mol